Isomers by computed energy, kcal/mol (gas phase, no zero-point energy; best shapes found; from a machine-learned potential, ±0.6 kcal/mol)

C[C@@H]1N=N[SiH2][C@H]2C[C@@H]12  0.0
C[C@@H]1N=[NH+][SiH-][C@H]2C[C@@H]12  11.4
C=C[C@@H]1C[C@@H]1[SiH2]N=N  15.8
CC(=[N+]=[N-])[C@@H]1C[C@@H]1[SiH3]  18.5

C#C/C(S)=C(\N)C(=O)CS  0.0
C#CC(=S)/C(N)=C(\O)CS  2.0
C=C=C(S)C(=N)C(=O)CS  2.8

CC1(C)CCNC1  0.0
CC1CCN(C)C1  4.8
C=C(C)CCNC  16.9
CN1CCC1(C)C  19.9
CNC[C@@H]1C[C@@H]1C  24.7

CSC1=CC(F)CC1  0.0
CSC1=CCCC1F  2.5
CSC1=C(F)CCC1  4.7
CS[C@@H]1CC=C[C@@H]1F  6.9
C=CC(F)C(=C)SC  24.3
CS[C@@]12CC[C@@H]1[C@@H]2F  33.9